Retro-[4+2] cycloaddition, calculated (electronic energies, gas phase; closed-shell steps only; ±3 kJ/mol)

(barrier; kJ/mol)
CC1=NO[C@H](N)C[C@@H]1C | C/C=C(\C)N=O.C=CN | 239
BrCC1=CNCOC1 | C=C(C=N)CBr.C=O | 178
O=CC1=COCNC1 | C=C(C=O)C=O.C=N | 155
SCN1CC=C=C(Br)O1 | C#CC(=O)Br.C=NCS | 35
NC1=CC(=O)SCO1 | C=S.NC(=O)C=C=O | 159
N=NC1=CCC(Cl)CO1 | C=CC(=O)N=N.C=CCl | 230